Loss of hydrogen bromide, calculated (electronic energies, gas phase; closed-shell steps only; from a machine-learned potential, ±0.7 kcal/mol)

barrier in kcal/mol
CN([SiH3])[C@H](Br)[C@@H]1CC[C@H](Br)S1 | Br.CN([SiH3])[C@H](Br)[C@@H]1CC=CS1 | 45.5
COCC(C)(F)CCCBr | Br.C=CCC(C)(F)COC | 60.9
N[C@H](Br)C=C=C1CS[C@H]2ON12 | Br.NC=C=C=C1CSC2ON12 | 34.5
C=C(CC(C)(N)N)C(S)Br | Br.C=C(C=S)CC(C)(N)N | 32.0
N[C@]12C[C@@H](Br)CC[C@H]1C2 | Br.N[C@]12CC=CC[C@H]1C2 | 50.1
N[C@]12C[C@@H](Br)CC[C@H]1C2 | Br.N[C@]12C=CCC[C@H]1C2 | 52.6